Isomers by computed energy, kcal/mol (electronic energies, gas phase; best shapes found; from a machine-learned potential, ±0.6 kcal/mol)

CCC(=O)C1(C)CCCC1 < C=CC(C)(CC)C(=O)CC < C=CC(C)(CC)/C(O)=C/C
0.0, 16.3, 27.7

---

C=COCC(=O)C(F)CC < CC/C(F)=C1/COCCO1 < C=C(OCC=O)C(F)CC
0.0, 2.2, 2.6